Calculated relative energies of isomers, kcal/mol (gas phase, no zero-point energy; best shapes found; machine-learned potential)

CC1(N)CO/C1=N\S < CC(N)(C#[N+][S-])CO < CC1([NH3+])CO/C1=N\[S-]
0.0, 3.3 ± 0.6, 53.9 ± 0.6

CN1[SiH2]C(C)(C)CC(Cl)S1 < C[SiH2][C@]1(C)C[C@@H](Cl)SN1C < C[SiH2]C1(C)C[C-](Cl)S[NH+]1C
0.0, 21.3 ± 0.7, 80.0 ± 0.7

C/N=C/N1CC(F)C=C1O < CN/C=[N+]1/CC(F)C=C1[O-] < C/N=C/NCC(F)C=C=O < CN[C@H]1N2CC(F)=C[C@@]12O
0.0, 3.6 ± 0.7, 15.6 ± 0.7, 33.1 ± 0.7

CC(=O)C(=N)C(=S)CBr < CC(=O)C12N[S+]1[C-]2CBr < CC1=C(C(=S)CBr)NO1 < C=C1ON/C1=C(/S)CBr
0.0, 11.9 ± 0.6, 51.0 ± 0.6, 58.2 ± 0.6

N=CC(=O)O < N=C=C(O)O < OC1(O)C=N1
0.0, 45.0 ± 0.4, 45.2 ± 0.3

CC(F)C(=O)F < CO/C(F)=C\F < C=[O+][C-](F)CF
0.0, 41.2 ± 0.4, 82.9 ± 0.4

C=C/C=N\C=C(/C)C#N < C=CCN=C=C(C)C#N < CC(=C=NC1CC1)C#N < C/C(C#N)=C/N=C1CC1 < CC(=C=N)C1=NC12CC2 < CC1=C(N=C2CC2)C1=N
0.0, 13.5 ± 0.6, 17.7 ± 0.6, 19.8 ± 0.6, 57.5 ± 0.7, 65.3 ± 0.6

CC1=C[Si@H]2S[C@H]2[C@H]1C < CC#C[Si](=S)CCC < CC#C[SiH](S)/C=C/C < CC#C[Si@H]1S[C@H]1CC < CC#C/[Si](S)=C\CC
0.0, 4.4 ± 0.6, 11.2 ± 0.6, 18.8 ± 0.6, 34.1 ± 0.6

C=N[C@H]1N[Si@H](OC)[C@@H]1N < C=N[C@H]1NO[Si@H](C)[C@@H]1N < C[Si@H]1ON[C@@H]2NCN[C@H]21 < C/N=C/NO[SiH](C)C=N
0.0, 31.3 ± 0.6, 35.3 ± 0.6, 37.6 ± 0.6

C=C1C(C)=CC1O < C=C1[C@H](C)[C@@H]1C=O < C=C1[C@H](C)[C@H]2O[C@@H]12 < C=C=CO/C=C/C < C=C1[CH-][O+]=CC1C < C[C@H]1C2=C[C@@H]1OC2
0.0, 3.4 ± 0.3, 17.6 ± 0.3, 19.5 ± 0.3, 26.1 ± 2.0, 74.6 ± 0.3